Lowest calculated barriers found (gas phase, no zero-point energy; reactants and products apart; closed-shell steps only)

reaction, reaction energy, barrier (eV)
C=CC(=C)C.CC(Br)C(F)F>>CC(C)=CCC(F)(F)C(C)Br  -1.18 ± 0.03  2.38 ± 0.09
C=CC(=C)C.CC(Br)C(F)F>>C=C[C@H](C)C[C@](C)(Br)C(F)F  -0.81 ± 0.03  3.55 ± 0.04
C=CC(=C)C.CC(Br)C(F)F>>C=C(C)[C@H](C)C(F)(F)[C@@H](C)Br  -1.10 ± 0.03  4.00 ± 0.04
CN1N/C1=C(\Cl)C#N>>CN1C(=N)C1(Cl)C#N  -0.84 ± 0.02  0.97 ± 0.09
C=C(C)CC(Br)c1cccs1>>C[C@H]1CC(Br)=C2SC=C[C@@H]2C1  -0.08 ± 0.03  3.09 ± 0.03
C=C(C)CC(Br)c1cccs1>>C=C(C)[C@H]1[C@H](Br)[C@@]12C=CCS2  1.27 ± 0.03  3.75 ± 0.03
C=C(C)CC(Br)c1cccs1>>C=C1C[C@H](Br)[C@H]2C=C[C@H](C1)S2  3.11 ± 0.03  4.20 ± 0.03
OCCC(Br)c1ccncc1>>Br[C@H]1CCO[C@@]12C=CN=CC2  0.93 ± 0.03  2.98 ± 0.03
OCCC(Br)c1ccncc1>>Br/C=C1\C=CN=CC1.C=CO  2.23 ± 0.03  3.22 ± 0.03
OCCC(Br)c1ccncc1>>Br[C@H]1CCO[C@H]2C=NC=C[C@H]12  0.80 ± 0.03  3.68 ± 0.04
OCCC(Br)c1ccncc1>>C=O.CC(Br)c1ccncc1  0.77 ± 0.03  4.13 ± 0.03
C=CC=C.NC(=O)CCBr>>NC1(CCBr)CC=CCO1  -0.30 ± 0.03  1.82 ± 0.03
C=CC=C.NC(=O)CCBr>>C/C=C\COC(=N)CCBr  0.00 ± 0.03  1.84 ± 0.03
C=CC=C.NC(=O)CCBr>>C/C=C\CC(CBr)C(N)=O  -0.98 ± 0.03  2.05 ± 0.09
C=CC=C.NC(=O)CCBr>>C=CCCO/C(N)=C\CBr  0.52 ± 0.03  2.19 ± 0.03
C=CC=C.NC(=O)CCBr>>C/C=C\CNC(=O)CCBr  -0.73 ± 0.03  2.22 ± 0.03
BC.CC(Br)c1ccncc1>>CB[C@H]1C=NC=C[C@@H]1[C@H](C)Br  -0.09 ± 0.03  0.59 ± 0.04
BC.CC(Br)c1ccncc1>>CB[C@]1([C@H](C)Br)C=CN=CC1  -0.08 ± 0.03  0.76 ± 0.03
BC.CC(Br)c1ccncc1>>CB[C@H]1C=C([C@@H](C)Br)CC=N1  -0.18 ± 0.03  1.56 ± 0.04
BC.CC(Br)c1ccncc1>>CBC1(C(C)Br)C=CNC=C1  -0.29 ± 0.03  2.53 ± 0.04
NCCC[C@H](F)[C@H](N)CNS>>F.NCC/C=C\C(N)CNS  0.75 ± 0.03  2.66 ± 0.03
NCCC[C@H](F)[C@H](N)CNS>>C=NS.NCCCC(F)CN  0.91 ± 0.03  4.33 ± 0.03
NCCC[C@H](F)[C@H](N)CNS>>NCCC[C@H](F)C[C@H](N)NS  -0.14 ± 0.03  4.57 ± 0.03
C/C=C(\C)C(C)(CCF)SC>>C=S.CC/C(C)=C(\C)CCF  1.15 ± 0.03  1.80 ± 0.03
C/C=C(\C)C(C)(CCF)SC>>C=CC(C)(SC)/C(C)=C/C.F  0.58 ± 0.03  2.75 ± 0.03
C/C=C(\C)C(C)(CCF)SC>>CC#CC.CSC(C)CCF  1.43 ± 0.03  5.36 ± 0.04